Easiest reactions found, calculated (gas phase, no zero-point energy; relative to separate molecules; ±0.8 kcal/mol)

Reactions of C=CC(F)(S)Cl.NC=C=CS

| product | reaction energy (kcal/mol) | barrier (kcal/mol) | kind |
|---|---|---|---|
| N=C/C(=C/S)CCC(F)(S)Cl | -48.7 | 18.7 | addition |
| N/C=C(\C=S)CCC(F)(S)Cl | -54.0 | 21.5 | addition |
| C[C@@H](/C(C=S)=C/N)[C@@](F)(S)Cl | -55.5 | 22.9 | addition |
| C[C@@H](/C(C=S)=C\N)[C@](F)(S)Cl | -51.7 | 27.2 | addition |
| N/C=C(/C=S)CCC(F)(S)Cl | -56.0 | 27.5 | addition |
| C[C@@H]([C@H](S)C#CN)[C@@](F)(S)Cl | -20.2 | 41.6 | addition |